Computed reactions and their energies (gas phase, no zero-point energy; relative to separate molecules; closed-shell steps only; machine-learned potential, ±0.8 kcal/mol)

# C=CC(=S)CC.ClCC1CC=N1
  CCC1=CCN2[C@@H](CCl)C[C@@H]2S1   ΔE = -34.2 kcal/mol
  C=C[C@@H](CC)S[C@H]1CC(CCl)=N1   ΔE = -17.1 kcal/mol
  C=C=C(CC)S[C@@H]1C[C@@H](CCl)N1   ΔE = -4.8 kcal/mol
  CCC(=S)[C@@H](C)[C@@H]1CC(CCl)=N1   ΔE = -26.6 kcal/mol
  C=C[C@@H](CC)SN1C=C[C@@H]1CCl   ΔE = 0.1 kcal/mol
  C=C=C(CC)SN1CCC1CCl   ΔE = 1.9 kcal/mol
  CCC(=S)CCN1C=CC1CCl   ΔE = -8.9 kcal/mol

---

# CC1=CSNN1.NCCC1CN1
  C[C@@H]1NNS[C@H]1NCC[C@@H]1CN1   ΔE = -18.2 kcal/mol
  C[C@@]1([C@@H](N)C[C@H]2CN2)CSNN1   ΔE = -22.4 kcal/mol
  C[C@@H]1NNS[C@H]1[C@@]1(CCN)CN1   ΔE = -23.4 kcal/mol

---

# C=C1CCPC1.CB1C=C1CF
  CB1CC1(CF)CC1=CPCC1   ΔE = -11.7 kcal/mol